Easiest reactions found, calculated (gas phase, no zero-point energy; products apart; closed-shell steps only; machine-learned potential, ±0.6 kcal/mol)

{"reactant": "N#CN1SC1N", "reactions_kcal_mol": [{"product": "N#CN([S-])C=[NH2+]", "barrier": 17, "reaction_energy": -9, "type": "ring opening"}, {"product": "N#CN=S=CN", "barrier": 24, "reaction_energy": -6, "type": "ring opening"}, {"product": "N=C=NSC=N", "barrier": 31, "reaction_energy": -10}, {"product": "N#CNSC=N", "barrier": 64, "reaction_energy": -11}]}

{"reactant": "CCS[C@H](OC)[C@H]1CC=NC1", "reactions_kcal_mol": [{"product": "C=O.CC[SH+][CH-]C1CC=NC1", "barrier": 73, "reaction_energy": 70, "type": "loss of formaldehyde"}]}

{"reactant": "CCCC(C)(C#N)NC", "reactions_kcal_mol": [{"product": "C=N.CCCC(C)=C=N", "barrier": 68, "reaction_energy": 43}, {"product": "C=CC.CNC(C)=C=N", "barrier": 72, "reaction_energy": 53, "type": "loss of propene"}, {"product": "CCCC1(C)[C]NCN1", "barrier": 76, "reaction_energy": 35}, {"product": "CC[C@H]1C(=N)[C@]1(C)NC", "barrier": 115, "reaction_energy": 39}]}